Computed activation energies (gas phase, no zero-point energy; relative to separate molecules; closed-shell steps only)

product, barrier (kcal/mol)

**CCNC(=O)CN=N**
C=C(O)NCC.N#N	18.7 ± 0.6
C=NN.CCN=C=O	59.5 ± 0.6
CCN/C(O)=C\N=N	62.8 ± 0.6
**C=C=C=CC=O.FC1OC=C1Br**
C=C=C1C=CO[C@]2(Br)[C@H]1O[C@H]2F	20.7 ± 0.8
O=C[C@H]1C#CC[C@@H]2O[C@H](F)[C@]12Br	27.0 ± 0.8
O=C[C@H]1C#CC[C@]2(Br)[C@H]1O[C@H]2F	27.7 ± 2.2
C=C=C(/C=C\O)C1(F)OC=C1Br	48.5 ± 0.9
**NC1=C[C@H](N)[C@@H](CC#CP)O1**
NC(=O)CC(N)/C=C\C#CP	57.4 ± 0.8
N[C@]12C[C@H](N1)[C@@H](CC#CP)O2	67.3 ± 0.8
N=C=C[C@H](N)[C@H](O)CC#CP	67.5 ± 0.8
N[C@H]1[C@@H]2C(P)=C=C[C@H]1O[C@@H]2N	73.5 ± 0.8